Calculated reaction energies (gas phase, electronic energies; relative to separate molecules; products apart, ions in contact; closed-shell steps only; machine-learned potential)

# Cc1nnon1.O=CN=O

| product | reaction energy (kcal/mol) |
|---|---|
| CC1(ON=C=O)N=NON1 | -7 ± 2 |
| Cc1non[nH+]1.O=C=N[O-] | 28 ± 2 |


# CC(C#CS)ONCBr

| product | reaction energy (kcal/mol) |
|---|---|
| Br.C=NOC(C)C#CS | 12 ± 1 |
| CC=C=CS.O=NCBr | 24 ± 1 |
| CC(C=C=S)ONCBr | -13 ± 1 |
| CC(O)C#CS.N=CBr | -19 ± 1 |


# CC[C@@H]1CCC[C@@H](CC)C1

| product | reaction energy (kcal/mol) |
|---|---|
| CC/C=C\C(CC)CCC | 21 ± 1 |


# C1=C[C@@H]2C[C@H]1CSO2

| product | reaction energy (kcal/mol) |
|---|---|
| O=S1CC2CC=CC21 | 3 ± 1 |
| O[C@@H]1C=C[C@H](C=S)C1 | -5 ± 1 |
| C1[C@H]2C[C@@H]3OS[C@H]2[C@H]13 | 7 ± 1 |
| C1SO[C@@H]2C[C@@H]3[C@H]1[C@@H]32 | 25 ± 1 |
| OSCC1C=C=CC1 | 67 ± 2 |